Computed reactions, easiest found (electronic energies, gas phase; products apart, ions in contact; ±3 kJ/mol)

**NC1=C=CC(N)NCO1**
- C=NC(N)C=C=C(N)O: ΔE = 6 kJ/mol   Ea = 106 kJ/mol
- N=C1C=CC(N)NCO1: ΔE = -134 kJ/mol   Ea = 133 kJ/mol  ([1,3] hydrogen shift)
- C=NC([NH3+])C=C=C(N)[O-]: ΔE = 91 kJ/mol   Ea = 199 kJ/mol
- NC#CCC(N)NC=O: ΔE = -91 kJ/mol   Ea = 203 kJ/mol
- N=C=C=CC(N)NCO: ΔE = 36 kJ/mol   Ea = 239 kJ/mol
- C#CC(N)OCNC=N: ΔE = 2 kJ/mol   Ea = 249 kJ/mol


**COCCO/C=[S+]/C**
- CSC=O.C[O+]1CC1: ΔE = 116 kJ/mol   Ea = 131 kJ/mol
- C=O.COC/C=[S+]/C: ΔE = 107 kJ/mol   Ea = 320 kJ/mol  (loss of formaldehyde)
- COCC[OH+][C]SC: ΔE = 249 kJ/mol   Ea = 383 kJ/mol  ([1,2] hydrogen shift)


**CCNC(N)(O)F**
- CCNC(N)=O.F: ΔE = -39 kJ/mol   Ea = 60 kJ/mol  (loss of hydrogen fluoride)
- CCNC(=O)F.N: ΔE = -24 kJ/mol   Ea = 157 kJ/mol  (loss of ammonia)
- CC/N=C(\N)F.O: ΔE = 54 kJ/mol   Ea = 221 kJ/mol  (loss of water)


**C=NNC(=S)[C@@](C)(N)[C@H](C)O**
- C=N/N=C(/S)[C@@](C)(N)[C@H](C)O: ΔE = 35 kJ/mol   Ea = 142 kJ/mol  ([1,3] hydrogen shift)
- C=CC(C)(N)C(=S)NN=C.O: ΔE = 72 kJ/mol   Ea = 320 kJ/mol  (loss of water)
- C.C=NNC(=S)C(C)(N)C=O: ΔE = 48 kJ/mol   Ea = 379 kJ/mol  (loss of methane)
- C=NN=C=S.C[C@H](N)[C@H](C)O: ΔE = 90 kJ/mol   Ea = 389 kJ/mol